Calculated reaction energies (gas phase, no zero-point energy; products apart; ±0.6 kcal/mol)

{
 "reactant": "CCC(P)(C#N)NC=O",
 "reactions_kcal_mol": [
  {
   "product": "CCC(P)(C#N)/N=C/O",
   "reaction_energy": 7.1,
   "type": "[1,3] hydrogen shift"
  },
  {
   "product": "CC/C(P)=N/C=O.[C-]#[NH+]",
   "reaction_energy": 43.5
  },
  {
   "product": "CCC(=P)C#N.NC=O",
   "reaction_energy": 10.6
  },
  {
   "product": "CC/C(P)=N\\C=O.[C-]#[NH+]",
   "reaction_energy": 44.3
  },
  {
   "product": "C=C.N=C=C(P)NC=O",
   "reaction_energy": 49.1,
   "type": "loss of ethylene"
  },
  {
   "product": "CC.N#C/C(P)=N\\C=O",
   "reaction_energy": 32.3,
   "type": "loss of ethane"
  }
 ]
}